Computed reactant, transition state and product (gas phase, electronic energies; ±0.6 kcal/mol)

COCS(C)(=O)=O.[Br-] → COCBr.CS(=O)[O-] (substitution at carbon)

Start (Å)
C -0.17 0.56 -0.83
O -1.45 0.23 -1.24
C -1.72 -1.17 -1.12
S -0.12 0.97 0.94
C 1.55 0.61 1.36
O -0.98 0.06 1.65
O -0.34 2.39 1.11
H 0.56 -0.24 -0.98
H 0.14 1.47 -1.34
H -2.67 -1.34 -1.62
H -1.80 -1.45 -0.07
H -0.92 -1.75 -1.59
H 1.61 0.74 2.44
H 2.19 1.32 0.85
H 1.79 -0.41 1.05
Br 2.29 -2.08 -1.01

Saddle point (Å), 34.3 kcal/mol above the start
C 0.24 -0.00 -1.34
O -1.01 -0.21 -1.63
C -1.54 -1.45 -1.13
S -0.15 1.19 0.96
C 1.33 1.01 1.99
O -1.07 0.18 1.54
O -0.55 2.60 1.20
H 0.76 -0.65 -0.67
H 0.68 0.89 -1.74
H -2.56 -1.50 -1.48
H -1.50 -1.43 -0.04
H -0.94 -2.26 -1.56
H 1.01 1.20 3.02
H 2.07 1.74 1.68
H 1.71 -0.01 1.89
Br 1.48 -1.37 -3.09

Product (Å), 21.9 kcal/mol from the start
C -0.50 -0.67 -2.18
O -1.76 -0.24 -1.91
C -2.11 -0.39 -0.53
S 1.28 1.54 0.85
C 2.07 0.73 2.28
O 1.56 0.55 -0.23
O -0.16 1.51 1.28
H 0.24 -0.46 -1.41
H -0.22 -0.33 -3.17
H -3.10 0.03 -0.42
H -1.39 0.13 0.11
H -2.13 -1.46 -0.28
H 1.61 -0.26 2.35
H 1.88 1.31 3.17
H 3.14 0.63 2.09
Br -0.44 -2.70 -2.39

Changing bonds at start, saddle and product (Å; atoms numbered as listed): C1–S4 1.81, 2.62, 4.15; C1–Br16 3.61, 2.54, 2.04


CC(C)COCC(F)F → CC(C)CO/C=C/F.F (loss of hydrogen fluoride)

Start (Å)
C -1.35 0.71 1.57
O -0.73 -0.14 0.64
C 0.50 0.39 0.18
C -2.59 0.01 2.05
F -3.30 0.87 2.83
F -2.27 -1.05 2.83
C 1.12 -0.58 -0.81
C 0.23 -0.78 -2.02
C 2.50 -0.07 -1.21
H -0.70 0.90 2.44
H -1.63 1.66 1.12
H 0.32 1.36 -0.31
H 1.17 0.56 1.03
H -3.23 -0.33 1.24
H 1.23 -1.53 -0.29
H 0.67 -1.50 -2.71
H 0.11 0.17 -2.56
H -0.76 -1.13 -1.74
H 3.16 0.04 -0.35
H 2.43 0.89 -1.71
H 2.97 -0.77 -1.90

Saddle point (Å), 72.2 kcal/mol above the start
C -1.55 0.69 1.35
O -0.96 -0.06 0.35
C 0.39 0.33 0.10
C -2.46 -0.02 2.15
F -3.37 0.64 2.79
F -1.13 -0.17 3.58
C 0.99 -0.57 -0.96
C 0.17 -0.54 -2.24
C 2.43 -0.15 -1.21
H -0.93 0.54 2.49
H -1.77 1.73 1.14
H 0.40 1.37 -0.24
H 0.96 0.27 1.03
H -2.57 -1.09 2.14
H 0.98 -1.59 -0.56
H 0.61 -1.19 -2.99
H 0.15 0.47 -2.65
H -0.86 -0.85 -2.07
H 3.02 -0.17 -0.30
H 2.47 0.86 -1.62
H 2.90 -0.82 -1.94

Product (Å), 18.1 kcal/mol from the start
C -1.78 0.57 1.15
O -1.02 -0.21 0.34
C 0.29 0.31 0.10
C -2.71 0.04 1.93
F -3.53 0.83 2.64
F 0.06 -0.08 3.51
C 0.96 -0.55 -0.95
C 0.19 -0.51 -2.26
C 2.40 -0.08 -1.14
H -0.75 0.02 3.07
H -1.62 1.65 1.11
H 0.21 1.34 -0.25
H 0.86 0.30 1.03
H -2.93 -1.02 2.01
H 0.97 -1.57 -0.57
H 0.66 -1.16 -3.00
H 0.17 0.50 -2.66
H -0.84 -0.84 -2.13
H 2.96 -0.12 -0.21
H 2.42 0.95 -1.50
H 2.91 -0.70 -1.88

Bond lengths, start to saddle to product (Å; atoms in order): C1–H10 1.10, 1.31, 2.25; C4–F6 1.35, 1.96, 3.19; F6–H10 2.54, 1.31, 0.93